Calculated reactions (gas phase, no zero-point energy; ±0.6 kcal/mol)

reactant: NSC(=C=S)C1=C[CH2:1][CH2:2]1
product: NSC(=C=S)C(C=[CH2:1])=[CH2:2]
bonds: broken C1-C2
barrier: 37.2 kcal/mol
reaction energy: -4.6 kcal/mol

reactant: NSC(C1=[CH:2]C[CH2:3]1)=[C:1]=S
product: NS/C(=C1\[C@@H:2]2C[C@H:3]12)[CH:1]=S
bonds: broken C3-H4; formed C1-H4, C2-C3
barrier: 64.6 kcal/mol
reaction energy: 21.5 kcal/mol

reactant: NSC(C1=C[CH2:2]C1)=[C:1]=S
product: NS/C(=C1\C=[CH:2]C1)[CH:1]=S
bonds: broken C2-H3; formed C1-H3
barrier: 84.1 kcal/mol
reaction energy: -0.2 kcal/mol